Lowest calculated barriers found (electronic energies, gas phase; reactants and products apart; closed-shell steps only; from a machine-learned potential)

NOCCCl.O=C(Br)/C=C\S
1. Br.O=C(/C=C\S)NOCCCl; reaction energy -0.35 ± 0.04 eV, barrier 0.64 ± 0.03 eV

---

CC(C=S)(CCO)NCN
1. C[C@@]1(NCN)CCO[C@@H]1S; reaction energy -0.44 ± 0.03 eV, barrier 1.35 ± 0.03 eV
2. C[C@@]1(CCO)[C@H](S)N1CN; reaction energy 0.41 ± 0.03 eV, barrier 2.22 ± 0.03 eV
3. C/C(=C/CO)NCN.C=S; reaction energy 0.98 ± 0.03 eV, barrier 2.46 ± 0.03 eV
4. C=NC(C)(C=S)CCO.N; reaction energy 0.59 ± 0.03 eV, barrier 2.48 ± 0.03 eV
5. CC([C-]=S)(CCO)[NH2+]CN; reaction energy 2.43 ± 0.03 eV, barrier 2.56 ± 0.03 eV
6. CC1(NCN)[CH-][SH+]OCC1; reaction energy 1.65 ± 0.03 eV, barrier 2.57 ± 0.03 eV
7. CC(CS)(CCO)/N=C/N; reaction energy -0.69 ± 0.03 eV, barrier 2.61 ± 0.03 eV
8. C=CC(C)(C=S)NCN.O; reaction energy 0.58 ± 0.03 eV, barrier 3.24 ± 0.03 eV

---

NCC1(Cl)CCCC(=O)S1
1. O=C1CCCC(S)(Cl)CN1; reaction energy -0.28 ± 0.03 eV, barrier 1.34 ± 0.03 eV
2. Cl.NCC1=CCCC(=O)S1; reaction energy 0.65 ± 0.03 eV, barrier 1.83 ± 0.03 eV
3. NCC(S)(Cl)CCC=C=O; reaction energy 1.26 ± 0.03 eV, barrier 2.67 ± 0.03 eV
4. N/C=C(\Cl)CCCC(O)=S; reaction energy 0.54 ± 0.03 eV, barrier 2.77 ± 0.03 eV
5. NCC1(Cl)CCC=C(O)S1; reaction energy 0.65 ± 0.03 eV, barrier 3.01 ± 0.03 eV
6. NC/C(Cl)=C/CCC(=O)S; reaction energy 0.71 ± 0.03 eV, barrier 3.21 ± 0.09 eV
7. N[C@@H]1SC(=O)CCC[C@H]1Cl; reaction energy 0.12 ± 0.03 eV, barrier 3.42 ± 0.03 eV

---

CCC(O)C(=O)O
1. C=C.OC=C(O)O; reaction energy 2.43 ± 0.01 eV, barrier 3.17 ± 0.01 eV
2. C/C=C\C(=O)O.O; reaction energy 0.56 ± 0.01 eV, barrier 3.29 ± 0.01 eV
3. CCC(O)=C(O)O; reaction energy 1.15 ± 0.01 eV, barrier 3.50 ± 0.01 eV
4. CCCO.O=C=O; reaction energy -0.07 ± 0.01 eV, barrier 3.55 ± 0.01 eV
5. CCC(O)=C=O.O; reaction energy 2.09 ± 0.01 eV, barrier 3.71 ± 0.01 eV
6. CC.O=CC(=O)O; reaction energy 0.95 ± 0.01 eV, barrier 4.29 ± 0.01 eV

---

C=C=C1CC(F)C1
1. C=C=C1C=CC1.F; reaction energy 0.76 ± 0.02 eV, barrier 2.81 ± 0.02 eV
2. C=C=C=CC(C)F; reaction energy 0.12 ± 0.02 eV, barrier 3.27 ± 0.09 eV

---

O=C=NC(=O)O
1. N=C=O.O=C=O; reaction energy -0.42 ± 0.02 eV, barrier 1.86 ± 0.02 eV
2. N#CO.O=C=O; reaction energy 0.65 ± 0.02 eV, barrier 3.03 ± 0.02 eV

---

CO/C(N)=C/N.S=CC1=CCC1
1. COC(N)(C=N)C1(C=S)CCC1; reaction energy -0.93 ± 0.04 eV, barrier 0.78 ± 0.04 eV
2. COC(=N)C(N)C1(C=S)CCC1; reaction energy -1.02 ± 0.04 eV, barrier 1.34 ± 0.04 eV
3. CO/C(=C/N)NSCC1=CCC1; reaction energy -0.12 ± 0.04 eV, barrier 2.14 ± 0.04 eV

---

BC1OCC=C(C)C1=O
1. BC1=C(O)C(C)=CCO1; reaction energy -0.11 ± 0.03 eV, barrier 2.00 ± 0.03 eV
2. CC1=CCO[C@@H]2BO[C@H]12; reaction energy -1.02 ± 0.03 eV, barrier 2.25 ± 0.03 eV
3. C=CC(C)=C=O.[BH3-]C#[O+]; reaction energy 0.51 ± 0.03 eV, barrier 3.06 ± 0.09 eV
4. BC1OC=CC(C)=C1O; reaction energy 0.29 ± 0.03 eV, barrier 3.53 ± 0.03 eV

---

FC1=C(N=S)CCS1
1. FC12SCCC1=NS2; reaction energy -0.08 ± 0.09 eV, barrier 0.99 ± 0.09 eV
2. FC(=S)C1=NSCC1; reaction energy -1.05 ± 0.09 eV, barrier 2.53 ± 0.10 eV

---

C#CN(C)/C(N)=C\BN
1. CN1C=CB(N)C=C1N; reaction energy -2.72 ± 0.03 eV, barrier 1.66 ± 0.03 eV
2. C=C=[N+](C)C(=N)/C=[BH-]/N; reaction energy 1.15 ± 0.03 eV, barrier 2.08 ± 0.03 eV
3. C=C=[N+](C)C(=N)/C=[BH-]\N; reaction energy 1.36 ± 0.03 eV, barrier 2.17 ± 0.03 eV
4. C#C[NH+](C)C(=N)/C=[BH-]/N; reaction energy 1.74 ± 0.03 eV, barrier 2.24 ± 0.03 eV
5. C=C=NC.N=C=CBN; reaction energy 0.37 ± 0.03 eV, barrier 2.34 ± 0.03 eV

---

C/C=N/COC#N
1. C=NC(C)N=C=O; reaction energy -0.97 ± 0.02 eV, barrier 0.81 ± 0.02 eV
2. C=CNCOC#N; reaction energy 0.08 ± 0.02 eV, barrier 3.03 ± 0.02 eV

---

C=CCC1(C)CC1=O
1. C=C/C=C(\C)C(=C)O; reaction energy -0.87 ± 0.01 eV, barrier 1.63 ± 0.01 eV
2. C=CCC(=C)C(C)=O; reaction energy -1.09 ± 0.01 eV, barrier 2.12 ± 0.01 eV
3. C=CCOC1=C(C)C1; reaction energy 1.36 ± 0.01 eV, barrier 2.55 ± 0.01 eV
4. CC12C=C1OCCC2; reaction energy 0.96 ± 0.01 eV, barrier 2.98 ± 0.01 eV